Calculated reactions, lowest barriers found (electronic energies, gas phase; products apart; ±4 kJ/mol)

product, barrier, reaction energy (kJ/mol)

Reactions of NC(=O)COCOCc1cccs1
N=C(O)COCOCc1cccs1	206	63
C=C1CC=CS1.NC(=O)COC=O	230	45
COCOCc1cccs1.N=C=O	424	77